Addition: 6 computed examples (gas phase, no zero-point energy; relative to separate molecules; closed-shell steps only)

barrier, reaction energy in kcal/mol
C#N.CC#CCC#N>>[C-]#[N+]C(=N)CC#CC  60.1 ± 0.6  7.2 ± 0.6
C=P.CC#N>>C=C=NCP  38.2 ± 0.4  9.5 ± 0.3
CBC.N#CCOC(F)(F)F>>CB(C)C(=N)COC(F)(F)F  30.5 ± 0.8  -20.4 ± 0.8
N#CCCF.c1c[nH]cn1>>N#CC[C@@H](F)[C@@H]1N=CCN1  69.7 ± 0.7  1.3 ± 0.7
C=P.C[Si](C)(C)CC#N>>CPN=C=C[Si](C)(C)C  24.9 ± 0.6  -12.5 ± 0.6
N#CCBr.c1cc[nH]c1>>BrC=C=NC1CC=CN1  47.6 ± 0.6  26.9 ± 0.6